Easiest reactions found, calculated (electronic energies, gas phase; relative to separate molecules; products apart, ions in contact; closed-shell steps only; machine-learned potential)

{
  "reactant": "C/C=C/CC(=O)C(=O)C(C)=N",
  "reactions_kcal_mol": [
    {
      "product": "C=CC(C)OC(=C=O)C(C)=N",
      "barrier": 46.0,
      "reaction_energy": 24.0,
      "error": 0.8,
      "type": "[3,3] sigmatropic shift"
    },
    {
      "product": "C.C/C=C/CC(=O)C(=O)C#N",
      "barrier": 103.7,
      "reaction_energy": 12.4,
      "error": 0.8,
      "type": "loss of methane"
    }
  ]
}

* * *

{
  "reactant": "O[C@H]1[C@H]2CN=C2SNP1F",
  "reactions_kcal_mol": [
    {
      "product": "C=NC1=CC(O)P(F)NS1",
      "barrier": 31.0,
      "reaction_energy": -5.8,
      "error": 0.7,
      "type": "ring opening"
    },
    {
      "product": "O=CP(F)NSC1=CCN1",
      "barrier": 40.6,
      "reaction_energy": 19.2,
      "error": 0.7
    },
    {
      "product": "[NH+]#P(F)[C@@H](O)[C@H]1CN=C1[S-]",
      "barrier": 55.2,
      "reaction_energy": 49.5,
      "error": 2.2,
      "type": "ring opening"
    },
    {
      "product": "F.O[C@@H]1P=NSC2=NC[C@@H]21",
      "barrier": 63.4,
      "reaction_energy": 37.1,
      "error": 0.7,
      "type": "loss of hydrogen fluoride"
    },
    {
      "product": "O=CP(F)NSC1=NCC1",
      "barrier": 92.2,
      "reaction_energy": 9.1,
      "error": 0.7
    }
  ]
}

* * *

{
  "reactant": "ClC1(Cl)C=C1.Oc1ccco1",
  "reactions_kcal_mol": [
    {
      "product": "O[C@]12C=C[C@H](O1)[C@H]1[C@@H]2C1(Cl)Cl",
      "barrier": 12.9,
      "reaction_energy": -29.7,
      "error": 0.8,
      "type": "[4+2] cycloaddition"
    },
    {
      "product": "O=C1OC=C[C@H]1[C@H]1CC1(Cl)Cl",
      "barrier": 14.9,
      "reaction_energy": -54.1,
      "error": 0.8,
      "type": "addition"
    },
    {
      "product": "O[C@]12C=C[C@H](O1)[C@@H]1[C@H]2C1(Cl)Cl",
      "barrier": 16.9,
      "reaction_energy": -20.6,
      "error": 0.8,
      "type": "[4+2] cycloaddition"
    },
    {
      "product": "O[C@H]1C=C[C@H](C2=CC2(Cl)Cl)O1",
      "barrier": 36.9,
      "reaction_energy": -12.4,
      "error": 0.8,
      "type": "addition"
    },
    {
      "product": "OC1(C2=CC2(Cl)Cl)CC=CO1",
      "barrier": 48.4,
      "reaction_energy": -14.6,
      "error": 0.8,
      "type": "addition"
    },
    {
      "product": "ClC1(Cl)CC1Oc1ccco1",
      "barrier": 48.8,
      "reaction_energy": -31.0,
      "error": 0.8,
      "type": "addition"
    }
  ]
}

* * *

{
  "reactant": "C#CC12CN1C2.C[C@H]1S[C@]1(C)O",
  "reactions_kcal_mol": [
    {
      "product": "C=C(O[C@@]1(C)S[C@@H]1C)C12CN1C2",
      "barrier": 52.3,
      "reaction_energy": -30.8,
      "error": 0.9,
      "type": "addition"
    },
    {
      "product": "C[C@H]1S[C@]1(C)O/C=C/C12CN1C2",
      "barrier": 54.9,
      "reaction_energy": -31.6,
      "error": 0.8,
      "type": "addition"
    },
    {
      "product": "C#C[C@@]1([C@H](C)[C@@](C)(O)S)C=NC1",
      "barrier": 55.3,
      "reaction_energy": -37.8,
      "error": 2.2
    }
  ]
}

* * *

{
  "reactant": "C=CC(C)(CO)C(=C)C",
  "reactions_kcal_mol": [
    {
      "product": "C=CC(C)=C(C)C.C=O",
      "barrier": 43.7,
      "reaction_energy": 15.0,
      "error": 0.4,
      "type": "loss of formaldehyde"
    },
    {
      "product": "C=CC1(C)COC1(C)C",
      "barrier": 66.3,
      "reaction_energy": 3.2,
      "error": 0.4
    },
    {
      "product": "C=C(C)[C@]1(C)CO[C@H]1C",
      "barrier": 69.4,
      "reaction_energy": 4.0,
      "error": 0.4
    },
    {
      "product": "C=C[C@]1(C)COC[C@H]1C",
      "barrier": 78.1,
      "reaction_energy": -9.1,
      "error": 0.4
    },
    {
      "product": "C=CC(C)C(=C)C.C=O",
      "barrier": 92.8,
      "reaction_energy": 19.0,
      "error": 0.4,
      "type": "loss of formaldehyde"
    },
    {
      "product": "CC1=CCCC1(C)CO",
      "barrier": 106.3,
      "reaction_energy": -20.6,
      "error": 0.5
    }
  ]
}

* * *

{
  "reactant": "C=C=C1[C@H]2C(C)=CO[C@@]12C",
  "reactions_kcal_mol": [
    {
      "product": "C=C1OC=C(C)C1C#CC",
      "barrier": 34.2,
      "reaction_energy": -18.0,
      "error": 0.4
    },
    {
      "product": "C=C=C=C(C)/C=C(/C)C=O",
      "barrier": 36.2,
      "reaction_energy": -10.2,
      "error": 2.0
    },
    {
      "product": "C#CC1=C(C)C1/C(C)=C\\O",
      "barrier": 69.9,
      "reaction_energy": 20.7,
      "error": 0.4
    }
  ]
}

* * *

{
  "reactant": "NC(F)OC1(P)OCO1",
  "reactions_kcal_mol": [
    {
      "product": "C=O.NC(F)OC(=O)P",
      "barrier": 29.3,
      "reaction_energy": -12.3,
      "error": 0.7,
      "type": "retro-[2+2] cycloaddition"
    },
    {
      "product": "F.N=COC1(P)OCO1",
      "barrier": 37.8,
      "reaction_energy": 13.2,
      "error": 0.6,
      "type": "loss of hydrogen fluoride"
    },
    {
      "product": "NC(O)F.P=C1OCO1",
      "barrier": 52.3,
      "reaction_energy": 12.9,
      "error": 0.7
    }
  ]
}

* * *

{
  "reactant": "[OH+]=Cc1ccccc1",
  "reactions_kcal_mol": [
    {
      "product": "[H][H].[O+]#Cc1ccccc1",
      "barrier": 88.3,
      "reaction_energy": 27.3,
      "error": 0.3,
      "type": "loss of hydrogen"
    }
  ]
}